Easiest reactions found, calculated (gas phase, no zero-point energy; relative to separate molecules; products apart, ions in contact; closed-shell steps only; machine-learned potential)

reaction, reaction energy, barrier (kcal/mol)
CN=C=CC(O)Br>>Br.CN=C=CC=O,5.2 ± 0.5,11.8 ± 0.5
CN=C=CC(O)Br>>CN=C=CC=[OH+].[Br-],23.5 ± 0.5,26.6 ± 0.5
CN=C=CC(O)Br>>CN[C]C(Br)C=O,14.6 ± 0.5,42.1 ± 0.5
CN=C=CC(O)Br>>C/N=C(O)/C=C/Br,-16.7 ± 0.5,55.5 ± 0.5
COC1=CC1C.NSC1=NCC1>>CO[C@@H]1[C@H](C)[C@H]1[C@]1(SN)CC=N1,-43.2 ± 0.9,24.8 ± 0.9
B1NO1.CSC(=O)CO>>CSC(CO)OB1NO1,-36.1 ± 0.6,19.9 ± 0.7
N#CCSC=O.Sc1c[nH]oss1>>N#CCS[C@@H](O)[C@H]1NOSSC1=S,-6.3 ± 0.9,24.8 ± 0.9
N#CCSC=O.Sc1c[nH]oss1>>N=C(CSC=O)Sc1c[nH]oss1,-9.1 ± 0.9,49.0 ± 0.9
N#CCSC=O.Sc1c[nH]oss1>>N=C(CSC=O)n1cc(S)sso1,-14.3 ± 0.9,52.7 ± 0.9
CC1(N)CCC1>>C=C.C=C(C)N,18.5 ± 0.4,62.9 ± 2.1
CC1(N)CCC1>>CC1=CCC1.N,19.6 ± 0.4,75.8 ± 0.4
CC1(N)CCC1>>C=C1CCC1.N,20.3 ± 0.4,76.5 ± 0.4
CC1(N)CCC1>>CCCC(C)=N,-10.6 ± 0.4,85.6 ± 0.4
C[C@@]1(PC#N)CO[C@H]1S>>CC(C=S)(CO)PC#N,-9.9 ± 0.6,35.9 ± 0.6
C[C@@]1(PC#N)CO[C@H]1S>>C=C(C)PC#N.O=CS,-1.6 ± 0.6,53.7 ± 0.7
C[C@@]1(PC#N)CO[C@H]1S>>C[C@@]12CO[C@H]1SC(=N)P2,19.1 ± 0.6,62.1 ± 0.6
C[C@@]1(PC#N)CO[C@H]1S>>CC1=C(S)OC1.N=C=P,45.0 ± 0.6,65.5 ± 0.7
C[C@@]1(PC#N)CO[C@H]1S>>CC(COC=S)PC#N,-14.4 ± 0.6,67.7 ± 0.6
C[C@@]1(PC#N)CO[C@H]1S>>CC1=COC1S.N=C=P,45.9 ± 0.6,67.8 ± 0.6
C[C@@H]1CNC[Si@@H]1O>>C=NC[SiH](O)CC,7.5 ± 0.5,71.2 ± 2.1
C[C@@H]1CNC[Si@@H]1O>>C[C@H](C=N)[Si@H](C)O,-6.2 ± 0.5,78.7 ± 2.1
C1CC2ON=C12.OC(S)NS>>SN[C@@H](S)O[C@@]12CC[C@@H]1ON2,-32.8 ± 0.8,38.5 ± 0.8